Loss of propene, calculated (gas phase, no zero-point energy; closed-shell steps only; machine-learned potential)

barrier in kcal/mol
C=C(C)P(CCC)C(C)=O → C=C(C)/P=C(\C)O.C=CC: 58.3 ± 0.7
C=C(CCN)OC(C)C → C=CC.CC(=O)CCN: 48.5 ± 0.6
C=C(C)C(C)(N)CNC → C=CC.CNCC(C)=N: 101.8 ± 0.7
C=CCC(N)(O)CCl → C=CC.NC(=O)CCl: 48.5 ± 0.6
COCC(=N)C(C)C → C=CC.COCC=N: 86.7 ± 2.1
COC=C=C(C)C(C)C → C=CC.CC#CCOC: 61.2 ± 0.4